Calculated reaction energies (electronic energies, gas phase; products apart; closed-shell steps only; from a machine-learned potential)

Reactions of C=C(C)Cl
1. C#CC.Cl; ΔE = +1.34 ± 0.01 eV  (loss of hydrogen chloride)
2. C=C=C.Cl; ΔE = +1.40 ± 0.01 eV  (loss of hydrogen chloride)
3. ClC1CC1; ΔE = +0.48 ± 0.01 eV
4. C=CCCl; ΔE = +0.17 ± 0.01 eV
5. C/C=C\Cl; ΔE = +0.07 ± 0.01 eV
6. C.C#CCl; ΔE = +1.94 ± 0.01 eV  (loss of methane)
Reactions of C/C=C/OC
1. CC(C)C=O; ΔE = -0.82 ± 0.01 eV  ([1,3] shift of a group)
2. C=CCOC; ΔE = +0.26 ± 0.01 eV  ([1,3] hydrogen shift)
3. C#CC.CO; ΔE = +1.33 ± 0.01 eV  (loss of methanol)
4. CC1COC1; ΔE = +0.20 ± 0.01 eV
Reactions of C/C(=C/C#N)B(O)O
1. CC1=CC(=N)OB1O; ΔE = +0.06 ± 0.02 eV
Reactions of C/C=C\OC(F)(F)F
1. C/C=C\F.O=C(F)F; ΔE = +0.50 ± 0.02 eV
2. C#CC.F.O=C(F)F; ΔE = +1.53 ± 0.02 eV
3. C=C(C)OC(F)(F)F; ΔE = -0.07 ± 0.02 eV
Reactions of C/C(=C\F)C1CCC1
1. C[C@@]12CCC[C@@H]1[C@H]2F; ΔE = -0.44 ± 0.02 eV
Reactions of C/C(=C\c1ccncc1)C(C)C
1. C=C(/C=C1/C=CN=CC1)C(C)C; ΔE = +1.27 ± 0.04 eV  ([1,5] hydrogen shift)
2. C/C(=C\C1=C=CN=CC1)C(C)C; ΔE = +3.08 ± 0.04 eV
Reactions of CC(=O)C/C=C(\C)Br
1. C=C(Br)[C@@H]1C[C@]1(C)O; ΔE = +0.91 ± 0.02 eV
2. C=CC(=C)Br.CC=O; ΔE = +1.24 ± 0.02 eV  (loss of acetaldehyde)
3. Br.C=C=CCC(C)=O; ΔE = +1.43 ± 0.03 eV  (loss of hydrogen bromide)
4. C=C=O.C=CC(C)Br; ΔE = +1.21 ± 0.02 eV  (loss of ketene)
5. C[C@@H]1C=C[C@](C)(Br)O1; ΔE = -0.12 ± 0.02 eV
Reactions of C=C(C)P(C)C
1. C.CC1=CP1C; ΔE = +1.52 ± 0.02 eV  (loss of methane)